Calculated reaction energies (gas phase, no zero-point energy; products apart; ±0.6 kcal/mol)

reactant: CO[C:3](C([CH2:1]C)=[S:2])=[S:4]
product: CO[C:3]1([SH:4])/C(=[CH:1]\C)[S:2]1
bonds: broken C1–H5; formed S2–C3, S4–H5
reaction energy: +21.9 kcal/mol

reactant: COC(=S)C([CH2:1]C)=[S:2]
product: COC(=S)/C(=[CH:1]\C)[SH:2]
bonds: broken C1–H3; formed S2–H3
reaction energy: +1.7 kcal/mol

reactant: CCC(=[S:1])[C:2](=S)[O:3][CH3:4]
product: CCC([SH:1])=[C:2]=S.[O:3]=[CH2:4]
bonds: broken C2–O3, C4–H5; formed S1–H5
reaction energy: +32.0 kcal/mol

reactant: COC(=S)C([CH2:1]C)=[S:2]
product: COC(=S)/C(=[CH:1]/C)[SH:2]
bonds: broken C1–H3; formed S2–H3
reaction energy: -2.5 kcal/mol

reactant: COC([C:3](=S)[CH2:2][CH3:1])=[S:4]
product: COC(=[C:3]=S)[SH:4].[CH2:1]=[CH2:2]
bonds: broken C1–H5, C2–C3; formed S4–H5
reaction energy: +51.9 kcal/mol

reactant: CCC(=S)[C:1](=S)[O:2][CH3:3]
product: CCC(=S)[CH:1]=S.[O:2]=[CH2:3]
bonds: broken C1–O2, C3–H4; formed C1–H4
reaction energy: +23.9 kcal/mol